Loss of hydrogen bromide: 12 computed examples (electronic energies, gas phase; products apart; closed-shell steps only; ±0.03 eV)

(barrier, reaction energy; eV)
CNC(Br)(C#N)C(C)=O → Br.C/N=C(\C#N)C(C)=O: 1.09, 0.69
C#CC(Br)=C=CO → Br.C#CC#CC=O: 1.17, 0.33
C=CO[SiH](C)C(O)(Br)Br → Br.C=CO[SiH](C)C(=O)Br: 1.18, 0.08
C[C@@]1(Br)OC=C2C[C@]21C → Br.C=C1OC=C2CC12C: 1.26, 0.81
C/C(=N\C(=O)Br)C(N)CO → Br.C=C(N=C=O)C(N)CO: 1.39, 0.62
Cl[C@@H]1NN[C@@H]1Br → Br.ClC1C=NN1: 1.47, 0.62
C=C1O[C@@H](Br)C[C@@H]1OC → Br.C=C1OC=CC1OC: 1.72, 0.94
C/C=C(\C(=O)OC)C(C)Br → Br.C=C/C(=C\C)C(=O)OC: 2.10, 0.87
FC(F)(Br)CC1CC1 → Br.FC(F)=CC1CC1: 2.33, 1.13
C=C/C=C/C(C)(Br)ON → Br.C=C=C/C=C(\C)ON: 2.35, 1.40
C[C@@]12CN=C1OC[C@H]2Br → Br.CC12C=COC1=NC2: 2.84, 1.00
C=CCOC/C=C/Br → Br.C#CCOCC=C: 3.19, 1.41